Calculated reactions, lowest barriers found (gas phase, no zero-point energy; reactants and products apart; ±0.8 kcal/mol)

reaction, barrier, reaction energy (kcal/mol)
NN/C=C1\CN1.OC1=CON1>>N=[NH+][CH-]C1CN1.OC1=NOC1,16.5,-19.4